Isomers, calculated energies in kJ/mol (gas phase, electronic energies; best shapes found; ±3 kJ/mol)

| isomer | energy |
|---|---|
| C[C@H]1C(=S)[C@@H](Cl)[C@@H]2CC[C@@H]21 | 0 |
| SC1=CC[C@H]2C[C@H](C2)[C@@H]1Cl | 2 |
| C=C[C@]1(S)[C@H]2C[C@H](C2)[C@@H]1Cl | 57 |
| C=C/C=C/C(Cl)/C(S)=C\C | 57 |
| CCC(=S)[C@@H](Cl)[C@H]1C=CC1 | 90 |
| C/C=C(/S)[C@@H](Cl)[C@H]1C=CC1 | 106 |
| CC[C@]1(S)[C@@H]2C=C[C@@H]2[C@@H]1Cl | 117 |